Lowest calculated barriers found (gas phase, no zero-point energy; reactants and products apart)

From FCc1ccc(Cl)cc1.O=[O+][O-]
* FC[C@]12C=CC(Cl)=C[C@H]1OOO2, ΔE = -23.8 ± 0.9 kcal/mol, barrier 12.5 ± 0.8 kcal/mol  (cycloaddition)
From COCCC(=O)OC(C)=O.FB(F)F
* COCCC1(F)OC(C)=[O+][B-](F)(F)O1, ΔE = -5.2 ± 1.0 kcal/mol, barrier 22.5 ± 1.0 kcal/mol
From CP(C)C.FC[SiH3]
* CP(C)(C)(F)C[SiH3], ΔE = -30.5 ± 0.5 kcal/mol, barrier 52.4 ± 0.5 kcal/mol
* CP(C)C[SiH2]CF.[H][H], ΔE = 3.5 ± 0.5 kcal/mol, barrier 76.2 ± 0.5 kcal/mol
From CN.COCF
* CNCOC.F, ΔE = -4.0 ± 0.4 kcal/mol, barrier 48.7 ± 0.4 kcal/mol
* CO.NCCF, ΔE = -3.3 ± 0.4 kcal/mol, barrier 105.0 ± 0.4 kcal/mol